Calculated relative energies of isomers, kcal/mol (gas phase, no zero-point energy; best shapes found; from a machine-learned potential)

isomer,energy
C=C(CF)/C(O)=N\C,0.0
C=C(O)/C(CF)=N/C,4.4 ± 0.6
CN1C(=O)C1(C)CF,15.2 ± 0.6
C=C(CF)N(C)[C]O,33.2 ± 0.6
C[NH+]1C(=O)C[C-]1CF,50.5 ± 0.6
CN1[C@]2(CF)C[C@]12O,53.7 ± 0.6

---

isomer,energy
C=C1C=NC1C(=S)C(=S)Br,0.0
C=C1C=NC2C([S-])=C(Br)[S+]12,0.4 ± 0.7
C=C=C/N=C/C(=S)C(=S)Br,3.2 ± 0.7
C=C1C=NC2/C(=C(/[S-])Br)[S+]12,4.4 ± 0.7
C#C/C=N\CC(=S)C(=S)Br,9.2 ± 0.7

---

isomer,energy
O=C(CCC=S)C(Cl)Cl,0.0
SC1CC=C(C(Cl)Cl)O1,0.6 ± 0.6
CC(C=S)C(=O)C(Cl)Cl,1.4 ± 0.6
O=C(C(Cl)Cl)[C@H]1C[C@@H]1S,5.7 ± 0.6
O/C(=C/CC=S)C(Cl)Cl,9.6 ± 0.6
OC(=C(Cl)Cl)[C@H]1C[C@@H]1S,13.1 ± 0.6

---

isomer,energy
CC(=O)/C(C)=C\C=S,0.0
COC(C)=C=CC=S,33.6 ± 0.6
CC#C/C=C\SOC,46.2 ± 0.6
COC#C/C=C\SC,48.7 ± 0.6
C=C(OC)C1=CC1S,54.6 ± 0.6

---

isomer,energy
N=PC=C=O,0.0
N=CP=C=O,5.5 ± 0.4
O=C1C2NP12,27.5 ± 0.3

---

isomer,energy
CC(O)N1CCNC1,0.0
C=NCCNC(C)O,7.3 ± 0.6
C=NCN(C)C(C)O,13.4 ± 0.6

---

isomer,energy
CCC1(C)CC=NC(=O)C1,0.0
CC1(CC=N)CCC(=O)C1,4.2 ± 0.7
CC1(CC=N)C=C(O)CC1,15.5 ± 0.7
C=C(CC=N)CCC(C)=O,20.5 ± 0.7
C=CC(C)(CC=N)CC=O,29.1 ± 0.7

---

isomer,energy
O=C=C1CCCNC1=O,0.0
O=CC1=C(O)N=CCC1,9.1 ± 0.6
O=C=C1CCCN=C1O,10.2 ± 0.6
O=C=CCCCN=C=O,17.7 ± 0.6
O=C=NCCCC#CO,43.3 ± 0.6

---

isomer,energy
C[C@H](O)[C@]1(Cl)CC[C@@H](C=O)O1,0.0
C[C@H](O)[C@](O)(Cl)C/C=C/C=O,4.1 ± 0.8
C[C@H](O)[C@]1(Cl)CC/C(=C\O)O1,7.9 ± 0.8
C/C(O)=C(/Cl)CCC(O)C=O,9.5 ± 0.8
C[C@H](O)/C(Cl)=C/C[C@H](O)C=O,14.3 ± 0.8

---

isomer,energy
C/C=C\C/N=C(/N)CO,0.0
C[C@@H]1C(CO)=N[C@@H]1CN,8.6 ± 0.6
CCC1CN1C(=N)CO,9.7 ± 0.6
C[C@H]1[C@H]2CN2[C@]1(N)CO,18.6 ± 0.6
C[C@@H]([C@H]1CN1)[C@@]1(N)CO1,23.9 ± 0.6